Computed reactions, easiest found (gas phase, electronic energies; reactants and products apart; closed-shell steps only; ±0.5 kcal/mol)

{
  "reactant": "CC(=O)OCC(=O)Cl.c1ccncc1",
  "reactions_kcal_mol": [
    {
      "product": "CC(=O)OC[C@]1(Cl)O[C@H]2C=C[C@@H]1C=N2",
      "barrier": 40,
      "reaction_energy": 20,
      "type": "[4+2] cycloaddition"
    },
    {
      "product": "C[C@]1(OCC(=O)Cl)O[C@@H]2C=C[C@H]1C=N2",
      "barrier": 49,
      "reaction_energy": 31,
      "type": "[4+2] cycloaddition"
    },
    {
      "product": "C[C@]1(OCC(=O)Cl)O[C@H]2C=C[C@@H]1N=C2",
      "barrier": 54,
      "reaction_energy": 35,
      "type": "[4+2] cycloaddition"
    }
  ]
}

{
  "reactant": "CC(Br)C1(O)CC1",
  "reactions_kcal_mol": [
    {
      "product": "Br.C=CC1(O)CC1",
      "barrier": 60,
      "reaction_energy": 25,
      "type": "loss of hydrogen bromide"
    },
    {
      "product": "CC(O)C1(Br)CC1",
      "barrier": 67,
      "reaction_energy": 4
    },
    {
      "product": "OC1(CCBr)CC1",
      "barrier": 70,
      "reaction_energy": 4
    },
    {
      "product": "CCC(=O)C(C)Br",
      "barrier": 71,
      "reaction_energy": -19
    },
    {
      "product": "CC(Br)=C1CC1.O",
      "barrier": 81,
      "reaction_energy": 25,
      "type": "loss of water"
    },
    {
      "product": "CC(Br)C1=CC1.O",
      "barrier": 86,
      "reaction_energy": 41,
      "type": "loss of water"
    },
    {
      "product": "CCBr.O=C1CC1",
      "barrier": 104,
      "reaction_energy": 31
    }
  ]
}